Easiest reactions found, calculated (gas phase, electronic energies; relative to separate molecules; products apart, ions in contact; closed-shell steps only)

Reactions of CC(O)(NO)NCON

| product | barrier (kJ/mol) | reaction energy (kJ/mol) |
|---|---|---|
| CC(=O)NO.NCON | 160 ± 3 | 5 ± 3 |
| CC(=O)NCON.NO | 190 ± 3 | 4 ± 3 |
| CC(O)(NCON)[NH2+][O-] | 214 ± 3 | 68 ± 3 |
| C/C(=N\O)NCON.O | 222 ± 3 | 21 ± 3 |
| CC(O)([N-]O)[NH2+]CON | 246 ± 3 | 224 ± 3 |
| C/C(=N\CON)NO.O | 248 ± 3 | 48 ± 3 |

Reactions of C/C=N/C(C)(CC)NN

| product | barrier (kJ/mol) | reaction energy (kJ/mol) |
|---|---|---|
| CC/C(C)=N/N.CC=N | 266 ± 3 | 39 ± 3 |
| C/C=N/C(C)=N\N.CC | 424 ± 3 | 33 ± 3 |

Reactions of C[C@H]([C@@H](C)O)[C@H](C)S

| product | barrier (kJ/mol) | reaction energy (kJ/mol) |
|---|---|---|
| C/C=C(\C)C(C)O.S | 276 ± 2 | 76 ± 2 |
| C=C[C@H](C)[C@@H](C)O.S | 289 ± 2 | 84 ± 2 |
| C=C[C@@H](C)[C@H](C)S.O | 291 ± 2 | 58 ± 2 |
| C/C=C(\C)C(C)S.O | 294 ± 2 | 45 ± 2 |
| CC=S.CCC(C)O | 321 ± 2 | 91 ± 2 |
| C.C[C@H](S)[C@H](C)C=O | 374 ± 2 | 46 ± 2 |
| C.C[C@@H](O)[C@@H](C)C=S | 376 ± 9 | 78 ± 2 |
| CC=O.CCC(C)S | 378 ± 2 | 55 ± 2 |

Reactions of CC1(O)ON1P.Oc1nccs1

| product | barrier (kJ/mol) | reaction energy (kJ/mol) |
|---|---|---|
| CC(O)(N=P)O[S+]1C[CH-]N=C1O | 155 ± 4 | 48 ± 4 |
| C[C@]1(O)ON1P[C@@]1(O)N=CCS1 | 187 ± 4 | -17 ± 4 |

Reactions of CS[C@H]1C[C@@H]1NS

| product | barrier (kJ/mol) | reaction energy (kJ/mol) |
|---|---|---|
| C/[S+]=C\CC=N.[SH-] | 212 ± 9 | 188 ± 9 |
| C=CC(NS)SC | 213 ± 2 | -21 ± 2 |
| CSC(C)/C=N/S | 265 ± 9 | -66 ± 2 |
| CSC/C=C/NS | 274 ± 9 | -34 ± 2 |
| CS/C=C/CNS | 276 ± 9 | -28 ± 2 |

Reactions of C=CC1NC1=C.Oc1ncco1

| product | barrier (kJ/mol) | reaction energy (kJ/mol) |
|---|---|---|
| C=C[C@H]1N[C@]1(C)n1ccoc1=O | 87 ± 4 | -179 ± 4 |
| C=C1N[C@H]1[C@@H](C)n1ccoc1=O | 102 ± 4 | -143 ± 4 |

Reactions of C#CC(CC)CNC

| product | barrier (kJ/mol) | reaction energy (kJ/mol) |
|---|---|---|
| C=C.C=C=CCNC | 256 ± 3 | 113 ± 2 |

Reactions of CN1OCCP1F

| product | barrier (kJ/mol) | reaction energy (kJ/mol) |
|---|---|---|
| C=NP(F)CCO | 231 ± 2 | -90 ± 2 |
| CN1OCC=P1.F | 255 ± 2 | 187 ± 2 |
| C=CP(F)N(C)O | 316 ± 2 | 64 ± 2 |

Reactions of CCC1(C(C)=O)CC=NO1

| product | barrier (kJ/mol) | reaction energy (kJ/mol) |
|---|---|---|
| CCC(=O)C/C=N\C(C)=O | 242 ± 9 | -118 ± 3 |
| CCC1=C(C)OC(N=O)C1 | 254 ± 9 | 110 ± 3 |
| C/C(O)=C1/CC=NO1.C=C | 261 ± 3 | 171 ± 3 |
| C=C(O)C1(CC)CC=NO1 | 297 ± 3 | 47 ± 3 |
| CCC(/C=C\N=O)C(C)=O | 321 ± 3 | 116 ± 9 |
| CC/C(=C\CN=O)C(C)=O | 355 ± 3 | 119 ± 3 |

Reactions of CC(C)(N)C/C(O)=C\O

| product | barrier (kJ/mol) | reaction energy (kJ/mol) |
|---|---|---|
| C=C(O)CO.CC(C)=N | 230 ± 3 | 81 ± 3 |
| CC(C)(N)CC(=O)CO | 258 ± 3 | -38 ± 3 |
| CC(C)(N)CC(O)C=O | 275 ± 3 | -25 ± 3 |
| CC(C)=C/C(O)=C\O.N | 285 ± 3 | 80 ± 3 |
| CC(C)(N)/C=C(/O)C=O.[H][H] | 298 ± 3 | 106 ± 3 |
| C=C(C)C/C(O)=C\O.N | 341 ± 3 | 87 ± 3 |
| CC(C)(N)C=C=CO.O | 363 ± 3 | 128 ± 3 |
| CC(C)(C)N.O=C=CO | 409 ± 3 | 140 ± 3 |
| C/C(O)=C\O.CC(C)=N | 425 ± 3 | 87 ± 3 |

Reactions of C=N[C@H](O)S[C@H](C)SC

| product | barrier (kJ/mol) | reaction energy (kJ/mol) |
|---|---|---|
| CSC(C)SC/N=C/O | 167 ± 3 | -44 ± 3 |
| C=N.CSC(C)SC=O | 185 ± 3 | 36 ± 3 |
| C=NC=O.CSC(C)S | 195 ± 3 | 45 ± 3 |
| CS[C@H]1CCN[C@H](O)S1 | 368 ± 3 | -66 ± 3 |

Reactions of NCS[C@H]1C[C@H]2C[C@]21Cl

| product | barrier (kJ/mol) | reaction energy (kJ/mol) |
|---|---|---|
| C=CC/C(Cl)=C/SCN | 199 ± 3 | -48 ± 3 |
| NCS[C@H]1CC=C[C@@H]1Cl | 229 ± 9 | -117 ± 3 |